Computed reactions, easiest found (electronic energies, gas phase; reactants and products apart; closed-shell steps only)

product, reaction energy, barrier (kJ/mol)

**C=C1C(=C)C1C.C=CNPC**
C=C1[C@H](C)[C@@]1(C)C/C=N\PC	-138 ± 3	147 ± 3  (addition)
C=C1C(C)=C1CC(C)NPC	-83 ± 3	166 ± 3  (addition)
C=CN(PC)[C@]1(C)C(=C)[C@H]1C	-120 ± 3	221 ± 3  (addition)

**C/C=C/N(O)S.C/N=C1/CNO1**
C=N[C@]1([C@H](CC)N(O)S)CNO1	-65 ± 4	156 ± 4  (addition)

**CCC(=O)N(C)CC#N**
C/C=C(\O)N(C)CC#N	+100 ± 3	296 ± 3  ([1,3] hydrogen shift)
CC=C=O.CNCC#N	+172 ± 3	302 ± 3
C=C=N.C=NC(=O)CC	+203 ± 3	329 ± 3
CC1N[C]CN(C)C1=O	+138 ± 3	352 ± 3
C=NCC#N.CCC=O	+154 ± 3	363 ± 3
CCC1(O)N=C=CN1C	+298 ± 3	425 ± 9

**C=CC=C.N#CCCS(=O)(=O)Cl**
C=CC(C)OS(=O)(Cl)=CCC#N	+121 ± 4	216 ± 4  (addition)
C/C=C\CC(CC#N)S(=O)(=O)Cl	-102 ± 4	230 ± 4  (addition)
C/C=C\CCl.N#CCC=S(=O)=O	+92 ± 4	246 ± 4
C=CCCOS(=O)(Cl)=CCC#N	+134 ± 4	249 ± 4  (addition)
C=CC(=C)S(=O)(O)(Cl)CCC#N	+173 ± 4	328 ± 4  (addition)

**CCC1=C(N)NC1C**
C/C=C(\CC)C(=N)N	-92 ± 2	114 ± 2  (ring opening)
CCC1=C([NH-])[NH2+]C1C	+122 ± 2	266 ± 2  ([1,3] hydrogen shift)
CCC(=C=N)C(C)N	-3 ± 2	297 ± 2
C=CC(CC)C(=N)N	-75 ± 2	298 ± 2
CC[C@H]1C(=N)N[C@H]1C	-55 ± 2	305 ± 2  ([1,3] hydrogen shift)

**BC.O=S(=O)(Cl)CO**
CBO[SH](=O)(Cl)CO	-34 ± 2	79 ± 2  (addition)
C[BH-](Cl)O[S+](O)CO	-219 ± 2	253 ± 2
C[BH-]1[O+]=S1(O)(Cl)CO	+99 ± 2	257 ± 2

**CC#CC1=NOCB1CC**
CC#CC#[N+][BH-](C=O)CC	-69 ± 3	125 ± 3
C=C=C=C1NOCB1CC	+114 ± 3	303 ± 3  ([1,5] hydrogen shift)

**C=CC=C.COc1ccc(CS(=O)(=O)Cl)cc1**
C=CCCOS(=O)(Cl)=Cc1ccc(OC)cc1	+133 ± 5	288 ± 5  (addition)